Isomers, calculated energies in kcal/mol (gas phase, no zero-point energy; best shapes found; ±0.8 kcal/mol)

CNC1=C(C)CC=NN1 < CNC1=NN2CCC12C < CNC1=C(C)C=C[N-][NH2+]1 < C[N-]C1=C(C)CC=N[NH2+]1
0.0, 29.0, 32.3, 46.2

CCC(NC=S)C(C)=S < CCC(SC=N)C(C)=S < CC/C=C(\C)SNC=S < CC/C=C(\C)S/C=[NH+]/[S-] < CC/C=C(\C)SC1NS1
0.0, 6.9, 9.3, 26.9, 29.1

CC(=O)OB(O)C1COC(=O)C1 < C[C@@]1(O)OB(O)[C@@H]2COC(=O)[C@@H]21 < CC(=O)[C@H]1C(=O)OC[C@H]1B(O)O < C/C(O)=C1\C(=O)OCC1B(O)O < C=C(O)[C@H]1C(=O)OC[C@H]1B(O)O < CC(=O)[C@@H]1[C@H]2CO[C@]1(O)OB2O < CC(=O)[C@@H](C=O)[C@@H](C=O)B(O)O < CC(=O)C(=C=O)C(CO)B(O)O
0.0, 2.5, 4.4, 11.8, 21.8, 23.2, 28.4, 29.2

CC[C@]1(N)CO[C@@H](CS)C1=O < CC[C@]1(N)CO/C(=C/S)[C@@H]1O < CC[C@]1(N)CO[C@@H](C=S)[C@@H]1O < CCC(=N)[C@@H](O)[C@H](C=S)OC < CC[C@H](N)CO[C@H](C=O)C=S
0.0, 8.6, 14.1, 24.6, 27.7